Calculated barriers (gas phase, electronic energies)

C=NCC/N=C/CC
1. C=NCC(CC)N=C; Ea = 31 ± 1 kcal/mol  ([3,3] sigmatropic shift)
2. CCCN1CC=NC1; Ea = 59 ± 2 kcal/mol
3. C=C/N=C/CC.C=N; Ea = 69 ± 1 kcal/mol
4. C=NCCN/C=C/C; Ea = 69 ± 1 kcal/mol  ([1,3] hydrogen shift)


C=C=C(F)C(=N)N
1. C=C1NC(N)=C1F; Ea = 46 ± 1 kcal/mol  (ring closure (ring of 4))
2. C#CC(F)=C(N)N; Ea = 47 ± 1 kcal/mol  ([1,5] hydrogen shift)
3. C=C=C(F)C#N.N; Ea = 68 ± 1 kcal/mol  (loss of ammonia)
4. CC#CF.N=C=N; Ea = 72 ± 1 kcal/mol
5. C=C=CF.N=C=N; Ea = 92 ± 1 kcal/mol


CC1=COC/C(=C\O)C1
1. C=C1C[C@](C)(C=O)[C@@H]1O; Ea = 42 ± 1 kcal/mol  ([3,3] sigmatropic shift)


CN=C=C(F)N=O
1. CO/N=C(/F)C#N; Ea = 41 ± 1 kcal/mol  ([1,5] shift of a group)
2. C=N/C=C(/F)N=O; Ea = 71 ± 2 kcal/mol  ([1,3] hydrogen shift)


CNCC(F)=C=S
1. C=[NH+]C/C(F)=C/[S-]; Ea = 31 ± 1 kcal/mol  ([1,5] hydrogen shift)
2. CNC=C=C=S.F; Ea = 74 ± 1 kcal/mol  (loss of hydrogen fluoride)


CC(N)(O)C#COCO
1. C=O.CC(N)(O)C=C=O; Ea = 24 ± 1 kcal/mol  (loss of formaldehyde)
2. C=O.CC(N)=C=C=O.O; Ea = 27 ± 1 kcal/mol
3. CC(=O)C#COCO.N; Ea = 39 ± 1 kcal/mol  (loss of ammonia)
4. CC(O)=C=C(N)OCO; Ea = 45 ± 1 kcal/mol  ([1,3] shift of a group)
5. C=O.CC(N)(O)C#CO; Ea = 48 ± 1 kcal/mol  (loss of formaldehyde)
6. C#COCO.CC(N)=O; Ea = 53 ± 1 kcal/mol
7. CC(=N)C#COCO.O; Ea = 55 ± 1 kcal/mol  (loss of water)


CC/C(C)=C(/N)CCN
1. C=C(N)C(C)CC.C=N; Ea = 49 ± 1 kcal/mol
2. C=C/C(N)=C(/C)CC.N; Ea = 69 ± 1 kcal/mol  (loss of ammonia)
3. CC/C(C)=C(/[NH3+])[CH-]CN; Ea = 73 ± 1 kcal/mol  ([1,3] hydrogen shift)
4. C=N.CC/C(C)=C(\C)N; Ea = 101 ± 1 kcal/mol


C=C(ON)N(C)CCO
1. CN1CCOC1(C)ON; Ea = 38 ± 1 kcal/mol
2. C=CN(C)C(=C)ON.O; Ea = 73 ± 1 kcal/mol  (loss of water)
3. C=C(NC)ON.C=CO; Ea = 75 ± 1 kcal/mol
4. CN1CCOCC1ON; Ea = 85 ± 1 kcal/mol
5. C=C(ON)N(C)C.C=O; Ea = 97 ± 1 kcal/mol  (loss of formaldehyde)